Computed reactant, transition state and product (electronic energies, gas phase; ±0.03 eV)

CCNC(C)(N)C=N → CC/N=C(\C)C=N.N (loss of ammonia)

Start (Å)
C -1.30 -2.05 -1.62
C -0.18 -1.12 -1.19
N -0.68 -0.20 -0.16
C 0.34 0.58 0.53
C 1.13 1.42 -0.46
N 1.27 -0.27 1.28
C -0.46 1.50 1.43
N -0.44 1.37 2.69
H -0.96 -2.72 -2.40
H -1.65 -2.65 -0.78
H -2.15 -1.48 -2.00
H 0.15 -0.53 -2.04
H 0.67 -1.70 -0.82
H -1.18 -0.74 0.54
H 0.45 1.98 -1.10
H 1.77 2.12 0.07
H 1.75 0.79 -1.08
H 2.13 0.22 1.44
H 0.88 -0.45 2.19
H -1.08 2.23 0.90
H -1.07 2.04 3.13

Saddle point (Å), 2.38 eV above the start
C -1.43 -1.79 -1.86
C -0.34 -0.85 -1.38
N -0.67 -0.38 -0.05
C 0.26 0.51 0.56
C 1.35 1.18 -0.27
N 0.85 -0.46 1.61
C -0.52 1.53 1.35
N -0.48 1.56 2.62
H -1.21 -2.18 -2.85
H -1.52 -2.63 -1.16
H -2.38 -1.28 -1.88
H -0.26 -0.02 -2.10
H 0.63 -1.38 -1.43
H 0.03 -1.12 1.11
H 0.88 1.83 -1.00
H 2.00 1.78 0.36
H 1.94 0.44 -0.80
H 1.82 -0.73 1.44
H 0.70 -0.12 2.56
H -1.15 2.17 0.74
H -1.11 2.27 3.00

Product (Å), 0.21 eV from the start
C -1.80 -0.96 -2.69
C -0.69 -0.20 -2.00
N -1.14 0.29 -0.71
C -0.26 0.72 0.11
C 1.21 0.80 -0.12
N 1.75 -1.25 2.51
C -0.81 1.15 1.42
N -0.05 1.51 2.38
H -1.48 -1.32 -3.67
H -2.10 -1.82 -2.09
H -2.68 -0.33 -2.83
H -0.39 0.66 -2.61
H 0.19 -0.83 -1.89
H 1.23 -1.81 3.18
H 1.42 1.16 -1.13
H 1.67 1.46 0.61
H 1.66 -0.19 -0.00
H 2.72 -1.31 2.79
H 1.46 -0.29 2.65
H -1.90 1.12 1.47
H -0.60 1.75 3.19

Changing bonds at start, saddle and product (Å; atoms numbered as listed): N3–H14 1.01, 1.54, 5.02; C4–N6 1.46, 1.54, 3.71; N6–H14 2.60, 1.17, 1.01


CC(C)=C1CCC(NS)N1 → CC(C)C(=N)CC/C=N/S

Start (Å)
C 2.50 -0.44 0.20
C 1.31 -0.27 -0.69
C 1.49 -0.76 -2.10
C 0.17 0.29 -0.28
C -1.11 0.48 -1.09
C -2.08 1.14 -0.10
C -1.51 0.77 1.26
N -2.04 -0.54 1.66
S -1.35 -1.26 3.03
N -0.09 0.83 1.00
H 3.35 0.14 -0.17
H 2.32 -0.12 1.22
H 2.82 -1.48 0.23
H 2.32 -0.26 -2.58
H 0.60 -0.60 -2.71
H 1.72 -1.83 -2.11
H -0.94 1.09 -1.97
H -1.48 -0.49 -1.43
H -2.06 2.22 -0.21
H -3.11 0.80 -0.21
H -1.77 1.46 2.06
H -2.06 -1.19 0.88
H -0.09 -1.50 2.61
H 0.51 0.55 1.75

Saddle point (Å), 2.29 eV above the start
C 2.01 -0.93 0.42
C 0.84 -0.58 -0.47
C 0.80 -1.44 -1.71
C 0.33 0.74 -0.46
C -0.91 1.07 -1.26
C -2.01 1.25 -0.17
C -1.49 0.71 1.13
N -1.28 -0.61 1.19
S -0.81 -1.24 2.72
N 0.40 1.56 0.58
H 2.96 -0.65 -0.05
H 1.97 -0.46 1.40
H 2.04 -2.01 0.58
H 1.71 -1.31 -2.30
H -0.05 -1.23 -2.36
H 0.75 -2.50 -1.43
H -0.77 1.99 -1.81
H -1.18 0.29 -1.96
H -2.25 2.30 -0.04
H -2.92 0.72 -0.44
H -1.58 1.28 2.05
H -0.36 -0.84 0.32
H 0.11 -0.32 3.08
H 1.13 1.26 1.23

Product (Å), 0.25 eV from the start
C 2.39 -1.05 0.07
C 1.03 -0.88 -0.60
C 1.15 -1.09 -2.12
C 0.38 0.45 -0.32
C -1.05 0.60 -0.78
C -1.88 1.44 0.17
C -2.08 0.79 1.50
N -1.64 -0.38 1.74
S -1.85 -1.12 3.24
N 0.93 1.45 0.25
H 3.11 -0.33 -0.31
H 2.31 -0.92 1.15
H 2.78 -2.05 -0.13
H 1.81 -0.33 -2.55
H 0.18 -1.02 -2.61
H 1.57 -2.07 -2.34
H -1.05 1.07 -1.77
H -1.50 -0.39 -0.89
H -1.38 2.40 0.34
H -2.86 1.66 -0.25
H -2.63 1.36 2.26
H 0.35 -1.64 -0.21
H -2.53 -0.16 3.90
H 1.89 1.24 0.50

Bond lengths, start to saddle to product (Å; atoms in order): C7–N10 1.45, 2.15, 3.33; N8–H22 1.01, 1.28, 3.05; C2–H22 3.83, 1.47, 1.09